Calculated reactions (electronic energies, gas phase; relative to separate molecules; closed-shell steps only; from a machine-learned potential)

reaction, barrier (kcal/mol)
NCC(Br)=C1CCCC1>>C=C(Br)C1=CCCC1.N  54.9 ± 0.6
NCC(Br)=C1CCCC1>>Br.NC=C=C1CCCC1  62.1 ± 0.6
NCC(Br)=C1CCCC1>>BrC1(C2CCCC2)CN1  84.5 ± 0.6
C=C=NC(=O)Br.CCSS>>Br.C=C=NC(=O)SSCC  31.0 ± 0.7
C=C=NC(=O)Br.CCSS>>CCSS/C(C)=N\C(=O)Br  34.9 ± 0.7
CCSN(C)C(C)NO>>C/C=N/O.CCSNC  56.1 ± 0.6
CCSN(C)C(C)NO>>CC=S.CNC(C)NO  56.2 ± 0.6
CCSN(C)C(C)NO>>CCSN(C)C(C)=N.O  62.5 ± 0.6
CCSN(C)C(C)NO>>CCSN(C)C(C)[NH2+][O-]  63.6 ± 0.6
CCSN(C)C(C)NO>>C=CN(C)SCC.NO  75.9 ± 0.6
CCSN(C)C(C)NO>>CCSN(C)CC.N=O  98.8 ± 0.7
CO/N=C(/OC)C(C)O>>C=C/C(=N\OC)OC.O  72.5 ± 0.6
CO/N=C(/OC)C(C)O>>C.CO/C(N=O)=C(/C)O  77.8 ± 0.6
CO/N=C(/OC)C(C)O>>CO/N=C(/O)C(C)OC  78.0 ± 0.6
CO/N=C(/OC)C(C)O>>CO/C(=N/CO)C(C)O  85.5 ± 2.1
CO/N=C(/OC)C(C)O>>CON[C@@]1(OC)O[C@H]1C  88.0 ± 0.6
CO/N=C(/OC)C(C)O>>CC=O.CO/C=N/OC  93.5 ± 0.6